Hydrogen transfer between molecules, calculated (gas phase, electronic energies; relative to separate molecules; products in contact)

reaction energy, barrier in eV
N=C(O)C=O.NC1CC=NC1>>NC1C=C[N-]C1.[NH2+]=C(O)C=O  1.86 ± 0.09  2.19 ± 0.09
C=P(C)(C)C.CS(=O)(=O)OCN>>C=S(=O)([O-])OCN.C[P+](C)(C)C  0.21 ± 0.04  0.62 ± 0.04
C=CN(C)C.COS(C)(=O)=O>>C=S(=O)([O-])OC.CC=[N+](C)C  1.59 ± 0.03  1.64 ± 0.03
C=CN(C)C.CS(=O)(=O)OCC1CO1>>C=S(=O)([O-])OCC1CO1.CC=[N+](C)C  1.20 ± 0.04  1.44 ± 0.04
CO/C=C\N=S.OC1OCNP1>>CO/C=C\N=[SH+].OC1OCN[P-]1  0.61 ± 0.09  0.90 ± 0.09
C=P(C)(C)C.COS(C)(=O)=O>>C=S(=O)([O-])OC.C[P+](C)(C)C  0.27 ± 0.03  0.51 ± 0.03